Calculated relative energies of isomers, kcal/mol (gas phase, no zero-point energy; best shapes found; machine-learned potential)

| isomer | energy |
|---|---|
| CC[C@@H](N)[C@H](O)NCCC=N | 0 |
| CC[C@@H](N)[C@H](O)N1CC[C@H]1N | 1 ± 1 |
| CCC(N)/C(O)=N/CC[CH-][NH3+] | 52 ± 1 |

| isomer | energy |
|---|---|
| CC1=C(F)OCP1C | 0 |
| C=P(C)=C(C)C(=O)F | 9 ± 1 |
| C=PCO/C(F)=C\C | 30 ± 1 |
| CC1C(F)=[O+][CH-]P1C | 49 ± 2 |
| CC1=P(C)=COC1F | 52 ± 2 |

| isomer | energy |
|---|---|
| OC/C=C/OC(F)(F)F | 0 |
| FC(F)(F)OC1CCO1 | 2 ± 1 |
| FC(F)(F)OC1COC1 | 9 ± 1 |

| isomer | energy |
|---|---|
| CCSC(=S)CC1=NOC1 | 0 |
| C=C1C=C(SCC)SN1O | 0 |
| C=C(CC(=S)SCC)N=O | 1 ± 1 |
| C=C1C=C(SCC)SON1 | 2 ± 1 |
| CCSC12CC(=NO1)CS2 | 22 ± 1 |

| isomer | energy |
|---|---|
| CCOBC(C)CC | 0 |
| CCC1(C)[BH2-][OH+]CC1 | 34 ± 1 |
| CCC1(CC)[BH2-][OH+]C1 | 44 ± 1 |

| isomer | energy |
|---|---|
| C=C1CC(=S)C1=O | 0 |
| C=C1CC12SC2=O | 21 ± 1 |
| C=C1CC12OC2=S | 43 ± 1 |